Calculated reaction energies (gas phase, no zero-point energy; products apart; machine-learned potential, ±3 kJ/mol)

COC[C@@]1(C)CCO[C@H:1]([Cl:2])[CH2:3]1>>COCC1(C)CCO[CH:1]=[CH:3]1.[ClH:2]
broken C1–Cl2, C3–H4; formed Cl2–H4
reaction energy +73 kJ/mol

COC[C@]1(C)C[C@@H](Cl)[O:3][CH2:2][CH2:1]1>>COC[C@](C)(C[C@@H](Cl)[OH:3])[CH:1]=[CH2:2]
broken C1–H4, C2–O3; formed O3–H4
reaction energy +61 kJ/mol

C[C@]1([CH2:3][O:2][CH3:1])CCO[C@H](Cl)C1>>CC1([CH3:3])CCOC(Cl)C1.[CH2:1]=[O:2]
broken C1–H4, O2–C3; formed C3–H4
reaction energy +38 kJ/mol